Lowest calculated barriers found (electronic energies, gas phase; reactants and products apart)

Reactant: CCC(O)(F)CCO
Product: CCC(=O)CCO.F
Barrier: 43.5 ± 0.6 kcal/mol
Reaction energy: 9.8 ± 0.6 kcal/mol

Reactant: CCC(O)(F)CCO
Product: CC/C(O)=C/CO.F
Barrier: 54.9 ± 0.6 kcal/mol
Reaction energy: 20.1 ± 0.6 kcal/mol

Reactant: CCC(O)(F)CCO
Product: C=CC(O)(F)CC.O
Barrier: 72.3 ± 0.6 kcal/mol
Reaction energy: 16.2 ± 0.6 kcal/mol

Reactant: CCC(O)(F)CCO
Product: CC/C(F)=C\CO.O
Barrier: 78.5 ± 0.6 kcal/mol
Reaction energy: 27.4 ± 0.6 kcal/mol

Reactant: CCC(O)(F)CCO
Product: CC.O=C(F)CCO
Barrier: 88.5 ± 0.6 kcal/mol
Reaction energy: 7.6 ± 0.6 kcal/mol

Reactant: CCC(O)(F)CCO
Product: CCC(=O)F.CCO
Barrier: 90.6 ± 0.6 kcal/mol
Reaction energy: 8.3 ± 0.6 kcal/mol

Reactant: CC1COO1.[C-]#[N+]C(=O)C=C=O
Product: CC([O-])COC#[N+]C(=O)C=C=O
Barrier: 15.8 ± 0.9 kcal/mol
Reaction energy: -14.6 ± 2.2 kcal/mol

Reactant: CC1COO1.[C-]#[N+]C(=O)C=C=O
Product: CC(=C=NC(=O)C=C=O)COO
Barrier: 58.8 ± 0.9 kcal/mol
Reaction energy: -33.0 ± 0.8 kcal/mol

Reactant: NC1=C(O)CO1.NC1=CC(N)C1
Product: N[C@]1([C@@]2(N)C[C@@H](N)C2)OCC1=O
Barrier: 9.8 ± 0.8 kcal/mol
Reaction energy: -46.8 ± 0.8 kcal/mol